Lowest calculated barriers found (electronic energies, gas phase; reactants and products apart; machine-learned potential, ±0.5 kcal/mol)

reaction, reaction energy, barrier (kcal/mol)
CC(=O)F.NO>>CC(=O)NO.F  -7  20
CC(=O)F.NO>>CC(O)(F)NO  -9  34
CC(=O)F.NO>>C.O=C(F)[NH2+][O-]  35  63